Easiest reactions found, calculated (gas phase, no zero-point energy; products apart; ±3 kJ/mol)

Start: C[C@@]1(N)[SiH2]SC[C@@]1([SiH3])S
  C[C@@]1([NH3+])[SiH-]SC[C@@]1([SiH3])S   ΔE = 174 kJ/mol   barrier 229 kJ/mol
  CC(N)[SiH2]SCC([SiH3])=S   ΔE = 73 kJ/mol   barrier 273 kJ/mol
  C=C1[SiH2]SCC1([SiH3])S.N   ΔE = 58 kJ/mol   barrier 301 kJ/mol